Lowest calculated barriers found (electronic energies, gas phase; products apart; ±0.7 kcal/mol)

Reactant: O=C(CF)OC(=O)CCCl
Product: O=C(O)CF.O=C=CCCl
Reaction energy: 25.8 kcal/mol
Barrier: 38.2 kcal/mol

Reactant: O=C(CF)OC(=O)CCCl
Product: O=C(O)CCCl.O=C=CF
Reaction energy: 36.6 kcal/mol
Barrier: 43.0 kcal/mol

Reactant: O=C(CF)OC(=O)CCCl
Product: C=CC(=O)OC(=O)CF.Cl
Reaction energy: 19.0 kcal/mol
Barrier: 61.2 kcal/mol

Reactant: O=C(CF)OC(=O)CCCl
Product: O=C(CF)O/C(O)=C/CCl
Reaction energy: 15.8 kcal/mol
Barrier: 75.1 kcal/mol